Loss of hydrogen sulfide, calculated (gas phase, electronic energies; products apart; closed-shell steps only; from a machine-learned potential, ±3 kJ/mol)

reaction energy in kJ/mol
C/N=C(\F)C(S)CCPC | C=N/C(F)=C\CCPC.S | 107
C/N=C/[C@@H](OCF)[C@H](N)S | C/N=C/C(C=N)OCF.S | 77
O=C1CNC1(F)S | O=C1CN=C1F.S | 71
C/N=N\[C@@H](S)[C@H](C)CCl | C=N/N=C/C(C)CCl.S | 23
CC(F)(S)C(=C=N)CO | C/C(F)=C(/C#N)CO.S | -16
C=C(N)C(C)NCS | C=NC(C)C(=C)N.S | 72
C[C@@H]1[C@H](S)[C@@H]1CSS | C[C@@H]1[C@H](S)[C@@H]1C=S.S | 93
CC(S)N1CCC1=O | C=CN1CCC1=O.S | 81
C=C[C@@](C)(S)[C@@H](C)S | C=CC(C)(S)C=C.S | 93
CCC(N)(N)C(N)(S)Cl | CCC(N)(N)C(=N)Cl.S | 64
C=C[C@@](C)(S)[C@@H](C)S | C=CC(=S)C(C)C.S | 56
C[C@@H](N)[C@](C)(S)CC=O | C=C(CC=O)C(C)N.S | 87